Lowest calculated barriers found (gas phase, no zero-point energy; reactants and products apart; closed-shell steps only)

Start: CCN(CC)C(N)CN

| product | barrier (kJ/mol) | reaction energy (kJ/mol) | kind |
|---|---|---|---|
| CCN(CC)[C-](N)C[NH3+] | 305 ± 3 | 280 ± 3 | [1,3] hydrogen shift |

---

Start: CS/C(C)=N\O.O=CNC(=S)S

| product | barrier (kJ/mol) | reaction energy (kJ/mol) | kind |
|---|---|---|---|
| C=C(SC)N(O)C(O)NC(=S)S | 200 ± 4 | 35 ± 4 | addition |

---

Start: C=CCC1CC1=N

| product | barrier (kJ/mol) | reaction energy (kJ/mol) | kind |
|---|---|---|---|
| C=CCNC1=CC1 | 222 ± 2 | 87 ± 2 | [3,3] sigmatropic shift |
| C=C/C=C\C(C)=N | 249 ± 9 | -111 ± 2 |  |
| C=CCCCC#N | 320 ± 2 | -168 ± 2 |  |
| C=CCC1C=C1N | 376 ± 2 | 51 ± 2 | [1,3] hydrogen shift |
| C[C@@H]1C[C@H]2CC2=N1 | 381 ± 2 | 44 ± 2 |  |

---

Start: CC/C(S)=C(/C)P

| product | barrier (kJ/mol) | reaction energy (kJ/mol) | kind |
|---|---|---|---|
| CC[C@@]1(S)P[C@@H]1C | 191 ± 9 | -4 ± 2 |  |
| CCC(=S)C(C)P | 204 ± 2 | -7 ± 2 |  |
| C.C=C(S)C(C)=P | 311 ± 2 | 86 ± 2 | loss of methane |
| CC=C=C(C)P.S | 331 ± 2 | 135 ± 2 | loss of hydrogen sulfide |
| C.CCC(S)=C=P | 415 ± 9 | 116 ± 2 | loss of methane |

---

Start: N=C1CC[C@@H]2CC[C@H]12

| product | barrier (kJ/mol) | reaction energy (kJ/mol) | kind |
|---|---|---|---|
| C=CCCC(=N)C=C | 256 ± 9 | 58 ± 2 |  |
| NC1=C2CCC2CC1 | 316 ± 2 | 57 ± 2 | [1,3] hydrogen shift |
| CC[C@@H]1CC[C@@H]1C#N | 393 ± 2 | -13 ± 2 |  |
| N#CCCC1CCC1 | 396 ± 2 | -6 ± 2 |  |

---

Start: CCSN(C=C(C)C)CC

| product | barrier (kJ/mol) | reaction energy (kJ/mol) | kind |
|---|---|---|---|
| CC/N=C/C(C)C.CC=S | 148 ± 3 | 33 ± 3 |  |

---

Start: O=C(F)C1NO1.SN1CC=CC1

| product | barrier (kJ/mol) | reaction energy (kJ/mol) | kind |
|---|---|---|---|
| F.O=C(C1NO1)[N+]1([S-])CC=CC1 | 63 ± 4 | 49 ± 4 |  |
| F[C@@H](O[C@@H]1C=CN(S)C1)[C@H]1NO1 | 165 ± 4 | -15 ± 4 | addition |
| F/C(OC1CCN(S)C1)=C1/NO1 | 221 ± 4 | 86 ± 4 | addition |

---

Start: C[C@@]1(F)C[C@@H](N)[C@@H]2C[C@@H]21

| product | barrier (kJ/mol) | reaction energy (kJ/mol) | kind |
|---|---|---|---|
| C=C1C[C@@H](N)[C@@H]2C[C@H]12.F | 225 ± 3 | 55 ± 3 | loss of hydrogen fluoride |
| C=C1C[C@H](N)C[C@@]1(C)F | 279 ± 9 | -33 ± 3 |  |
| CC(C)(F)[C@H]1C[C@H]1C=N | 415 ± 3 | 29 ± 3 |  |
| CC(F)(CC=N)C1CC1 | 416 ± 3 | 47 ± 3 |  |
| CC(F)(/C=C/N)C1CC1 | 439 ± 3 | 51 ± 3 |  |